Easiest reactions found, calculated (gas phase, no zero-point energy; relative to separate molecules; products apart, ions in contact; closed-shell steps only)

**C=C1N=C(CC)CO1**

| product | barrier (kJ/mol) | reaction energy (kJ/mol) | kind |
|---|---|---|---|
| C=C=NC(C=O)CC | 263 ± 2 | +93 ± 2 |  |
| C=C1OC[C@@H]2[C@H](C)N12 | 293 ± 9 | +102 ± 2 |  |
| C=C1N/C(=C/C)CO1 | 327 ± 2 | +38 ± 2 | [1,3] hydrogen shift |
| C=C=N/C(=C\O)CC | 332 ± 2 | +93 ± 2 |  |
| C#C/N=C(/CC)CO | 371 ± 3 | +160 ± 2 |  |
| CC1=NC2(CC2)CO1 | 375 ± 3 | +20 ± 2 |  |
| C/C=C1/COC(C)=N1 | 376 ± 2 | -30 ± 2 | [1,5] hydrogen shift |

**C1C2[NH+]3N[B-]123**

| product | barrier (kJ/mol) | reaction energy (kJ/mol) | kind |
|---|---|---|---|
| N=BCC=N | 15 ± 1 | -376 ± 2 |  |
| C=CB1NN1 | 63 ± 2 | -231 ± 2 |  |

**C=CCCONS**

| product | barrier (kJ/mol) | reaction energy (kJ/mol) | kind |
|---|---|---|---|
| C=CCCO.N=S | 161 ± 2 | -11 ± 9 |  |
| CC1CCON1S | 306 ± 2 | -73 ± 2 |  |

**CC1=NBON1.O=CCB(O)S**

| product | barrier (kJ/mol) | reaction energy (kJ/mol) | kind |
|---|---|---|---|
| CC1=[NH+]OBN1.O=CCB(O)[S-] | 6 ± 4 | -30 ± 4 | hydrogen transfer between molecules |